Computed reactant, transition state and product (electronic energies, gas phase; machine-learned potential, ±0.8 kcal/mol)

O=C1NCNC(Cl)(Cl)C1(O)S → O=C1NCNC(Cl)(Cl)C1([OH2+])[S-] ([1,3] hydrogen shift)

Start (Å)
O -1.523 1.725 1.070
C -0.933 0.744 0.661
N -1.060 -0.504 1.163
C -0.009 -1.529 1.041
N 0.812 -1.378 -0.133
C 1.203 -0.023 -0.390
Cl 2.126 0.587 1.007
Cl 2.238 0.012 -1.824
C -0.031 0.889 -0.578
O 0.330 2.204 -0.740
S -1.076 0.285 -1.972
H -1.628 -0.541 1.998
H -0.479 -2.507 0.994
H 0.630 -1.482 1.923
H 0.336 -1.717 -0.961
H -0.326 2.715 -0.236
H -0.286 0.831 -2.903

Saddle point (Å), 36 kcal/mol above the start
O -1.462 1.725 0.870
C -0.909 0.679 0.548
N -1.009 -0.493 1.194
C 0.010 -1.551 1.083
N 0.832 -1.459 -0.100
C 1.223 -0.120 -0.445
Cl 2.091 0.620 0.932
Cl 2.289 -0.157 -1.843
C -0.057 0.672 -0.711
O 0.181 2.100 -1.015
S -0.990 0.221 -2.178
H -1.543 -0.453 2.049
H -0.484 -2.518 1.066
H 0.654 -1.493 1.960
H 0.360 -1.845 -0.912
H -0.451 2.536 -0.381
H -0.410 1.849 -1.997

Product (Å), 31 kcal/mol from the start
O -1.436 1.729 0.806
C -0.913 0.651 0.501
N -0.996 -0.481 1.196
C 0.007 -1.558 1.076
N 0.833 -1.480 -0.107
C 1.210 -0.143 -0.485
Cl 2.064 0.636 0.880
Cl 2.278 -0.196 -1.878
C -0.101 0.601 -0.785
O 0.169 2.126 -0.954
S -1.029 0.059 -2.153
H -1.501 -0.412 2.066
H -0.501 -2.517 1.056
H 0.647 -1.506 1.957
H 0.342 -1.860 -0.913
H -0.563 2.428 -0.284
H -0.188 2.236 -1.861

Changing bonds at start, saddle and product (Å; atoms numbered as listed): S11–H17 1.34, 1.74, 2.35; O10–H17 2.63, 1.17, 0.98